Ring closure (ring of 4): 12 computed examples (gas phase, electronic energies; closed-shell steps only; ±0.6 kcal/mol)

(reaction energy; kcal/mol)
- C[C@H]1[C@@H]2/C(=N/N=S)[C@H]12 → C[C@H]1[C@H]2[C@@H]1[C@@]21N=NS1: -14.2
- CN[C@H]1COC[C@H]1C=S → C[NH+]1C([S-])C2COCC21: 13.3
- C=C=C(N=C)C(C)=C=S → C=NC1=C(C)C(=S)C1=C: -19.8
- C=C(N)C=C=N → N=C1C=C(N)C1: -4.9
- C=CC(=S)CN → NCC1=CCS1: 4.1
- C=C(C)/C(=C/NS)CC → CCC1=C(C)CC1NS: 7.5
- CC#[N+]CO → CC1=NC[OH+]1: 37.1
- C/C=C(\C)C(C)=C(C)C → CC1=C(C)C(C)(C)C1C: 1.2
- C#CC1(F)C=CN1C → C[N+]12C=[C-]C1(F)C=C2: 51.1
- C/C(O)=C/C(F)=C\F → C[C@]1(O)C=C(F)[C@@H]1F: 9.9
- C=C1CC=C(CC)C1=C → CCC1=CCC2=C1CC2: 24.3
- C=C1/C(=C\F)NC1Cl → F[C@H]1CC2=C1N[C@@H]2Cl: 40.9